[2,3] sigmatropic shift, calculated barrier and reaction energy (electronic energies, gas phase; closed-shell steps only; machine-learned potential)

(barrier, reaction energy; kJ/mol)
NC(=S)N[N+](=O)[O-] | N=C(N)SON=O | 223 ± 9 | 17 ± 2
CN(C)NC(=S)N[N+](=O)[O-] | CN(C)NC(=N)SON=O | 195 ± 9 | 6 ± 3
NCNC(=S)N[N+](=O)[O-] | N=C(NCN)SON=O | 231 ± 3 | 30 ± 3
C=C=C1O[C@H]2NC[C@@H]1[C@@]2(C)F | C=C1C(=O)C2C[NH+]1[CH-]C2(C)F | 224 ± 3 | 106 ± 3